Substituent effects on [R]C=CC with silane (addition), computed (electronic energies, gas phase; relative to separate molecules; closed-shell steps only; lowest routes found; from a machine-learned potential, ±2 kJ/mol)

R = bromo: C/C=C/Br.[SiH4] → CCC([SiH3])Br

barrier relative to R = H, reaction energy (kJ/mol)
R = methylthio, 11, -111
R = bromo, 16, -130
R = 2-furyl, 31, -104
R = cyclopropyl, 44, -110
R = isopropyl, 5, -107
R = H, 0, -126
R = trimethylsilyl, 18, -121
(R = H: 207 kJ/mol)